Calculated relative energies of isomers, kJ/mol (electronic energies, gas phase; best shapes found; ±3 kJ/mol)

O=NO/C(C[N+](=O)[O-])=N/O < O=[N+]([O-])C/C(=N\O)[N+](=O)[O-] < O=[N+]([O-])C(/C=[N+](\[O-])O)=N/O
0, 29, 75